Calculated reactions (gas phase, no zero-point energy; relative to separate molecules)

CCC=C=C=NC(C)(C)C

| product | barrier (kcal/mol) | kind |
|---|---|---|
| C=C(C)C.CC/C=C/C#N | 32.8 ± 0.7 |  |

* * *

CO[C@]1(S)CC[C@@H](N)CC1

| product | barrier (kcal/mol) | kind |
|---|---|---|
| CO.NC1CCC(=S)CC1 | 44.0 ± 0.7 | loss of methanol |
| CCC(N)CCC(=S)OC | 73.7 ± 0.7 |  |
| CCC(S)(CCC=N)OC | 105.1 ± 0.7 |  |

* * *

CN(C)C1=C(O)CC[SiH2]1

| product | barrier (kcal/mol) | kind |
|---|---|---|
| C[NH+](C)C1=C([O-])CC[SiH2]1 | 12.5 ± 0.6 | [1,4] hydrogen shift |
| CN(C)/C=C(\O)CC=[SiH2] | 85.4 ± 0.8 |  |
| CC[SiH2]C(=C=O)N(C)C | 92.7 ± 0.6 |  |
| C/C=C(/O)C(=[SiH2])N(C)C | 104.3 ± 0.7 |  |

* * *

O=C=C1N=C=CCOC1=O

| product | barrier (kcal/mol) | kind |
|---|---|---|
| C=CC#[N+]C#C[O-].O=C=O | 21.7 ± 0.7 | retro-[5+2] cycloaddition |
| N#CC1COC(=O)C1=C=O | 41.5 ± 2.1 | [1,3] shift of a group |
| O=C1OC23OCC=C2N=C13 | 64.6 ± 0.7 |  |
| N#C/C=C\OC(O)=C=C=O | 78.8 ± 0.8 |  |
| O=C=C(C=O)N=C=CC=O | 80.4 ± 0.7 |  |

* * *

C=CC1=C(CC)N(C)C1

| product | barrier (kcal/mol) | kind |
|---|---|---|
| C=CC(=C)/C(CC)=N/C | 30.7 ± 0.6 | ring opening |
| CN1CC2=CCCCC21 | 85.7 ± 2.1 |  |

* * *

C=C1O[SiH2]1.CCP(N)NC

| product | barrier (kcal/mol) | kind |
|---|---|---|
| C=C([SiH2]O)N(C)P(N)CC | 32.8 ± 0.7 |  |
| C=C[SiH2]O.C=N.CCP=N | 38.6 ± 0.7 |  |